Computed reactions, easiest found (gas phase, electronic energies; products apart)

Reactions of C=N[C]C1=NC1(C)C=S

| product | barrier (kJ/mol) | reaction energy (kJ/mol) | kind |
|---|---|---|---|
| [C-]#[N+]CC(C)(C#N)C=S | 119 ± 3 | -237 ± 3 |  |
| C=C(C#N)C=S.[CH]N=C | 253 ± 9 | -21 ± 3 |  |